Computed reactions and barriers (gas phase, no zero-point energy; products apart; closed-shell steps only)

CCC[CH2:1][O:2][N:3]=O → CCC[CH:1]=[O:2].O=[NH:3] (fragmentation): broken C1–H4, O2–N3; formed N3–H4; barrier 42.4 ± 0.5 kcal/mol, energy change 12.2 ± 2.1 kcal/mol

CC[CH2:2][CH2:1][O:3]N=[O:4] → CC[CH:2]=[CH2:1].N(=[O:3])[OH:4] (fragmentation): broken C1–O3, C2–H5; formed O4–H5; barrier 59.6 ± 0.5 kcal/mol, energy change 17.0 ± 0.5 kcal/mol

O=[N:3][O:2]CCC[CH3:1] → O=[N:3][CH2:1]CCC[OH:2] (rearrangement): broken C1–H4, O2–N3; formed C1–N3, O2–H4; barrier 62.1 ± 0.5 kcal/mol, energy change -2.7 ± 0.5 kcal/mol

C[CH2:1]CC[O:2][N:3]=O → C[CH:1](CC[OH:2])[N:3]=O (rearrangement): broken C1–H4, O2–N3; formed C1–N3, O2–H4; barrier 67.4 ± 0.6 kcal/mol, energy change -4.8 ± 0.5 kcal/mol